Isomers by computed energy, kcal/mol (gas phase, electronic energies; best shapes found)

| isomer | energy |
|---|---|
| CCC1=C(C)CC(C)(Cl)O1 | 0.0 |
| CCC1=C(C)[C@H](Cl)[C@H](C)O1 | 2.3 ± 0.7 |
| C=C(Cl)CC(C)C(=O)CC | 6.5 ± 0.7 |

---

| isomer | energy |
|---|---|
| C=C1CSC(=C)C1=O | 0.0 |
| C=C1CCC(=S)C1=O | 3.4 ± 0.6 |
| C=C1CC=C([S-])C1=[OH+] | 12.7 ± 0.6 |
| C[C@]12C[C@H]1C(=S)C2=O | 25.0 ± 0.6 |
| CC(=C=O)CC=C=S | 26.3 ± 0.6 |

---

| isomer | energy |
|---|---|
| COC/C(C)=[N+](/C)[S-] | 0.0 |
| C=C(COC)N(C)S | 6.7 ± 0.6 |
| CC/C(C[O-])=[N+](/C)S | 39.2 ± 0.6 |

---

| isomer | energy |
|---|---|
| C1=C[C@H]2C[C@H](CO2)O1 | 0.0 |
| O=CCC1C=CCO1 | 2.3 ± 0.3 |
| C=CCC(C=O)C=O | 4.6 ± 0.3 |
| OC1C=COC=CC1 | 8.5 ± 0.3 |
| C=CCO/C=C\C=O | 17.4 ± 0.3 |
| C=CCOC=C=CO | 41.9 ± 0.3 |